Computed reactions and their energies (gas phase, electronic energies; products apart; closed-shell steps only; machine-learned potential)

From C=CC(=N)C(N)N
→ C=CC(=N)C=N.N: ΔE = 60 ± 2 kJ/mol
→ CC=C=N.N=CN: ΔE = 81 ± 2 kJ/mol
→ C=C=C(N)C(N)N: ΔE = 67 ± 2 kJ/mol
→ C=CC=N.N=CN: ΔE = 51 ± 2 kJ/mol

From FC1CC2(CC2)N=C1P
→ FC1CC2(CC2)NC1=P: ΔE = 4 ± 3 kJ/mol
→ F[C@H]1CC2(CC2)N2P[C@H]12: ΔE = 21 ± 3 kJ/mol
→ F.PC1=NC2(C=C1)CC2: ΔE = 29 ± 3 kJ/mol
→ CCC1=NC(P)=C(F)C1: ΔE = -39 ± 3 kJ/mol
→ CCC1=NC(=P)C(F)C1: ΔE = -57 ± 3 kJ/mol
→ F[C@H]1CC2=N[C@@]1(P)CC2: ΔE = 258 ± 9 kJ/mol

From C=C(CC)SC(=O)OC
→ CCC(=S)CC(=O)OC: ΔE = -10 ± 3 kJ/mol
→ C#CCC.COC(O)=S: ΔE = 172 ± 3 kJ/mol
→ C=C=CC.COC(O)=S: ΔE = 170 ± 3 kJ/mol
→ C/C=C1\CC(O)(OC)S1: ΔE = 80 ± 3 kJ/mol
→ CC1CC1=S.COC=O: ΔE = 178 ± 3 kJ/mol
→ C=C1SC1C.COC=O: ΔE = 134 ± 3 kJ/mol
→ C=C=CC.COC(=O)S: ΔE = 148 ± 3 kJ/mol